Calculated reaction path (electronic energies, gas phase; from a machine-learned potential, ±1.8 kJ/mol)

CO[C@H](N)[C@@](O)(S)Br → Br.COC(N)C(O)=S (loss of hydrogen bromide)

16
reactant, positions in Å
C -1.06 1.95 -0.85
O 0.03 1.05 -0.75
C -0.22 0.01 0.14
N -0.19 0.50 1.49
C 0.85 -1.07 -0.14
O 2.08 -0.52 0.09
S 0.63 -2.52 0.96
Br 0.66 -1.66 -2.02
H -1.95 1.44 -1.25
H -1.30 2.37 0.13
H -0.76 2.73 -1.53
H -1.20 -0.45 -0.04
H -0.47 -0.21 2.15
H 0.75 0.80 1.73
H 2.75 -1.21 -0.02
H -0.21 -3.19 0.17

16
transition state, 109 kJ/mol above the reactant
C -0.97 1.83 -1.00
O 0.17 1.07 -0.60
C -0.16 0.07 0.29
N -0.22 0.60 1.64
C 0.92 -0.99 0.24
O 2.12 -0.53 0.07
S 0.69 -2.57 0.92
Br -0.18 -1.98 -2.07
H -1.67 1.19 -1.54
H -1.46 2.27 -0.13
H -0.60 2.61 -1.66
H -1.11 -0.41 0.06
H -0.52 -0.10 2.31
H 0.68 0.99 1.92
H 2.75 -1.26 0.16
H -0.06 -2.76 -0.35

16
product, -3 kJ/mol relative to the reactant
C -0.55 1.55 -1.30
O 0.46 0.79 -0.65
C -0.03 0.04 0.42
N -0.41 0.89 1.52
C 1.09 -0.93 0.74
O 2.11 -0.32 1.34
S 1.06 -2.53 0.42
Br -1.62 -2.32 -2.31
H -1.33 0.88 -1.69
H -0.99 2.27 -0.61
H -0.07 2.07 -2.12
H -0.91 -0.53 0.12
H -1.00 0.41 2.18
H 0.40 1.24 2.00
H 2.80 -0.98 1.49
H -0.62 -2.50 -1.30

Bond lengths, start to saddle to product (Å; atoms in order): C5–Br8 1.98, 2.74, 4.31; S7–H16 1.34, 1.48, 2.40; Br8–H16 2.80, 1.90, 1.43


[OH+]=CF → C#[O+].F (loss of hydrogen fluoride)

5
reactant, positions in Å
C -0.00 -0.29 0.19
O 0.64 0.59 -0.41
F -1.20 -0.11 0.53
H 0.48 -1.23 0.44
H 0.15 1.42 -0.60

5
transition state, 231 kJ/mol above the reactant
C 0.21 -0.38 0.08
O 0.64 0.22 -0.85
F -0.73 0.53 0.66
H 0.32 -1.34 0.57
H -0.28 1.10 -0.29

5
product, 21 kJ/mol relative to the reactant
C 0.75 -0.76 -0.35
O 1.31 -0.45 -1.25
F -0.79 0.84 0.52
H 0.21 -1.08 0.54
H -1.32 1.57 0.71

Bond lengths, start to saddle to product (Å; atoms in order): C1–F3 1.25, 1.43, 2.38; O2–H5 0.98, 1.39, 3.85; F3–H5 2.33, 1.20, 0.92